[1,3] shift of a group: 5 computed examples (electronic energies, gas phase; closed-shell steps only; from a machine-learned potential, ±2 kJ/mol)

(reaction energy, barrier; kJ/mol)
C/C(F)=C(\[BH2-]C(C)(C)F)C#[O+]>>B/C(C(=O)C(C)(C)F)=C(\C)F  -74  168
C=NC#CC(C)(C)CN>>C=NC(=C=C(C)C)CN  -21  275
CBC/C(N)=C/F>>C=C(N)C(F)BC  2  115
CSC(C)(O)C#CBr>>CSC(C)=C=C(O)Br  -44  251
CC(P)(S)C#CCF>>C=C=C(F)C(C)(P)S  -5  265